Calculated relative energies of isomers, kJ/mol (gas phase, electronic energies; best shapes found; ±2 kJ/mol)

OCc1cnco1 < C=C1C=NC(O)O1 < O=C/N=C\C=C\O < O/C=C1/C=NCO1 < C1=NCC2(CO2)O1 < [C-]#[N+]/C=C(\O)CO < O=CN=C=CCO
0, 21, 46, 48, 90, 113, 115

CNC(=O)CCS < C/N=C(/C)OCS < C=C(NC)OCS
0, 117, 150